Partners for FC(F)C1CO1: lowest computed barriers found (gas phase, electronic energies; relative to the pair in contact; products in contact; from a machine-learned potential, ±0.6 kcal/mol)

| partner | products | barrier (kcal/mol) | reaction energy (kcal/mol) |
|---|---|---|---|
| nitronium | O=[N+]1COC(C(F)F)O1 | 17.1 | -61.8 |
| dihydrogen phosphate | O=P(O)(O)OCC([O-])C(F)F | 26.3 | 19.0 |
| bromide | [O-]C(CBr)C(F)F | 16.9 | 13.6 |
| fluoride | [O-]C(CF)C(F)F | 10.7 | -10.5 |
| cyanomethanide | N#CCCC([O-])C(F)F | 11.6 | -44.2 |
| hydroxide | FC(F)[C-]1CO1.O | 4.7 | 1.8 |
| methoxide | CO.FC(F)[C-]1CO1 | 9.7 | 8.9 |